Easiest reactions found, calculated (gas phase, no zero-point energy; relative to separate molecules; products apart, ions in contact; closed-shell steps only; ±0.6 kcal/mol)

reaction, barrier, reaction energy (kcal/mol)
O=C(O)C1(F)CSC1 -> O=C(O)C1(CF)CS1 | 58.0 | -1.6
O=C(O)C1(F)CSC1 -> F.O=C(O)C1=CSC1 | 67.7 | 8.8
O=C(O)C1(F)CSC1 -> O=C1OCC1(F)CS | 76.4 | 11.3
O=C(O)C1(F)CSC1 -> CSCC1(F)OC1=O | 77.1 | 27.4
C[BH2-]/[O+]=C(/F)CO -> CBOC(F)CO | 14.0 | -38.9
C[BH2-]/[O+]=C(/F)CO -> C=O.C[BH2-]C#[O+].F | 54.4 | 15.7
C[BH2-]/[O+]=C(/F)CO -> BC.F.O=C=CO | 70.7 | 50.1
CN/C=C(/C)N.N=C(Cl)OCBr -> CN/C=C(/C)NC(=N)Cl.OCBr | 30.8 | -7.6
CN/C=C(/C)N.N=C(Cl)OCBr -> CNCC(C)=[NH2+].N#COCBr.[Cl-] | 36.6 | 1.3
CN/C=C(/C)N.N=C(Cl)OCBr -> C/N=C\[C@](C)(N)[C@@](N)(Cl)OCBr | 44.9 | -9.7
CC1=C[C@H](C)N[C@H]1C -> C.Cc1cc[nH]c1C | 67.3 | -5.8
CC1=C[C@H](C)N[C@H]1C -> C[C@@H]1N[C@@H]2[C@H]1C2(C)C | 77.6 | 30.6
CC1=C[C@H](C)N[C@H]1C -> C.Cc1c[nH]c(C)c1 | 78.4 | -6.0
CC1=C[C@H](C)N[C@H]1C -> C/C=N\C(C)/C=C/C | 90.1 | 15.2
CC1=C[C@H](C)N[C@H]1C -> C=C(C)C(C)/N=C\C | 90.8 | 14.6